[1,3] hydrogen shift, calculated reaction energy and barrier (electronic energies, gas phase; closed-shell steps only)

(reaction energy, barrier; kcal/mol)
- CSc1cc(=O)cco1 → CSC1=C=C(O)C=CO1: 43.2 ± 0.6, 64.6 ± 0.6
- CC(=O)/N=C(\O)C(C)C → CC(=O)NC(O)=C(C)C: 8.1 ± 0.6, 68.2 ± 0.6
- CN/C=C/SSSC → C/N=C/CSSSC: -0.5 ± 0.6, 61.3 ± 0.6
- CNC(=N)C(Cl)C1CCC1 → C/N=C(/N)C(Cl)C1CCC1: 2.6 ± 0.7, 55.4 ± 0.7
- CN/N=C(/N)C(C)F → CNNC(=N)C(C)F: 0.8 ± 0.6, 47.0 ± 0.6
- C=C(N)C1(CC)CN1N → CCC1(C(C)=N)CN1N: -2.6 ± 0.7, 64.9 ± 0.7
- O=c1cc(O)cc[nH]1 → O=C1C=CNC(=O)C1: 3.9 ± 0.6, 62.4 ± 0.6
- Cc1cc[nH]c(=O)c1 → C=C1C=C([O-])[NH+]=CC1: 53.3 ± 0.6, 95.0 ± 0.6
- C/N=C1/CC(S)N(C)C1 → CNC1=CC(S)N(C)C1: 2.5 ± 0.6, 75.7 ± 0.6
- C=CCC(=O)C(C)(O)Br → C=C/C=C(\O)C(C)(O)Br: 8.4 ± 0.6, 70.9 ± 0.6
- CC(C)(C)c1cc(=O)cco1 → CC(C)(C)C1=CC(O)=C=CO1: 44.9 ± 0.4, 63.8 ± 0.4
- O=c1ccoc(B(O)O)c1 → OB(O)C1=CC(O)=C=CO1: 45.5 ± 0.7, 64.8 ± 0.7
- FC1CCC(S)=C=N1 → FC1CCC(=S)C=N1: -40.8 ± 0.6, 30.2 ± 2.1
- C/C([O-])=C/C(=O)Cc1ccco1 → CC(=O)C/C([O-])=C/c1ccco1: 4.4 ± 0.5, 64.0 ± 0.5
- O=c1cc(O)cc[nH]1 → O=C1C=C([O-])CC=[NH+]1: 33.4 ± 0.6, 72.7 ± 0.6
- CNC(C)C(=O)C(C)=S → C=C(S)C(=O)C(C)NC: 0.6 ± 0.6, 64.4 ± 0.7
- C=C=C(O)N(C)C(C)C → C=CC(=O)N(C)C(C)C: -39.2 ± 0.6, 27.1 ± 0.6
- CC/N=C(/[SiH3])C(C)=O → CCNC(=[SiH2])C(C)=O: 7.3 ± 0.6, 48.4 ± 0.6
- CNN1C(=O)[SiH2]C1F → CNN1C(O)=[SiH]C1F: 29.8 ± 0.6, 84.0 ± 0.6
- CC/N=C(/[SiH3])C(C)=O → C=C(O)/C([SiH3])=N\CC: 9.5 ± 0.6, 67.4 ± 0.6
- CC/C(N=O)=N/C(O)N=O → C/C=C(\N=O)NC(O)N=O: 1.1 ± 0.7, 69.6 ± 2.1
- COC(=O)C(C)NN=O → CO/C(O)=C(/C)NN=O: 27.7 ± 0.6, 77.0 ± 0.7
- CC(Cl)C(=O)Br → C/C(Cl)=C(\O)Br: 17.5 ± 0.4, 77.2 ± 0.4
- CC1=NCO/C1=C(/N)O → CC1=NCOC1C(=N)O: -8.0 ± 0.6, 55.7 ± 0.6